Retro-[2+2] cycloaddition: 6 computed examples (electronic energies, gas phase; products apart; closed-shell steps only)

barrier, reaction energy in kcal/mol
- O=C=C(Cl)C1CCS1 → C=C.O=C=C(Cl)C=S: 61 ± 2, 22 ± 1
- O=C1C[C@H](Cl)[C@@H]1F → C=C=O.F/C=C\Cl: 51 ± 1, 20 ± 1
- CN[C@H]1CN[C@@H]1S → C=N.CN/C=C\S: 60 ± 2, 11 ± 1
- C[C@]1(N)CO[C@@H]1N → C=C(C)N.NC=O: 58 ± 1, -10 ± 1
- CNC1=C(C)OC1O → CC#CNC.O=CO: 60 ± 1, 5 ± 1
- CN[C@H]1CN[C@@H]1S → C=CNC.N=CS: 65 ± 2, 6 ± 1